Computed reactions, easiest found (gas phase, no zero-point energy; products apart; closed-shell steps only; machine-learned potential)

Start: C[C@@H]1NCO[C@H]1C

| product | barrier (kJ/mol) | reaction energy (kJ/mol) | kind |
|---|---|---|---|
| C=N[C@@H](C)[C@H](C)O | 257 ± 2 | 30 ± 2 |  |
| C=CC(C)NCO | 287 ± 2 | 52 ± 2 |  |
| C=CC(C)OCN | 298 ± 2 | 68 ± 2 |  |
| C[C-]1OC[NH2+]C1C | 349 ± 2 | 308 ± 2 | hydrogen shift |
| C/C=C(\C)NCO | 349 ± 2 | 27 ± 2 |  |
| C.CC1C=NCO1 | 372 ± 9 | 58 ± 2 | loss of methane |
| CCC(C)NC=O | 377 ± 9 | -70 ± 2 |  |
| C=NCC.CC=O | 446 ± 2 | 103 ± 2 | loss of acetaldehyde |